Lowest calculated barriers found (electronic energies, gas phase; products apart; closed-shell steps only; machine-learned potential)

**CC(O)(C#CNS)O[SiH2]S**
  C[C@]1(O)O[SiH2]S[C@@H]1[C]NS   ΔE = -3.0 ± 0.7 kcal/mol; barrier 29.4 ± 0.7 kcal/mol
  C[C@]1(O)O[SiH2]S[C@H]1[C]NS   ΔE = -0.9 ± 0.7 kcal/mol; barrier 30.5 ± 0.7 kcal/mol
  CC(=O)C#CNS.O[SiH2]S   ΔE = 5.2 ± 0.7 kcal/mol; barrier 40.0 ± 0.7 kcal/mol
  CC(O)(C=C=[NH+][S-])O[SiH2]S   ΔE = 1.7 ± 0.8 kcal/mol; barrier 45.8 ± 0.7 kcal/mol
  CC(O)(O[SiH2]S)C(S)=C=N   ΔE = -26.4 ± 0.7 kcal/mol; barrier 51.2 ± 2.1 kcal/mol

* * *

**OCC1=CNC1(F)Cl**
  N=C/C(CO)=C(/F)Cl   ΔE = -17.5 ± 0.6 kcal/mol; barrier 32.3 ± 0.6 kcal/mol
  OCC1=C(F)NC1Cl   ΔE = -0.7 ± 0.6 kcal/mol; barrier 48.8 ± 0.6 kcal/mol
  F.OCC1=CN=C1Cl   ΔE = 37.6 ± 0.6 kcal/mol; barrier 64.7 ± 0.6 kcal/mol
  F[C@]1(Cl)NC[C@@]12CO2   ΔE = 3.6 ± 0.6 kcal/mol; barrier 80.2 ± 0.6 kcal/mol
  C=C1C=NC1(F)Cl.O   ΔE = 5.2 ± 0.6 kcal/mol; barrier 80.3 ± 0.6 kcal/mol

* * *

**CC1=COC[Si]1(C)C**
  CC1(C=O)C[Si]1(C)C   ΔE = 8.9 ± 0.6 kcal/mol; barrier 57.4 ± 2.1 kcal/mol
  CC#C[Si](C)(C)CO   ΔE = 15.2 ± 0.6 kcal/mol; barrier 79.5 ± 0.6 kcal/mol
  CC/[Si](C)=C(/C)C=O   ΔE = 21.2 ± 0.6 kcal/mol; barrier 80.0 ± 0.6 kcal/mol
  C=[Si](C)/C(C)=C\OC   ΔE = 43.8 ± 0.6 kcal/mol; barrier 89.1 ± 0.6 kcal/mol
  C.Cc1coc[si]1C   ΔE = 43.2 ± 0.6 kcal/mol; barrier 92.9 ± 0.6 kcal/mol

* * *

**CN1C(C)(C)C1(C)Cl**
  C=C1N(C)C1(C)C.Cl   ΔE = 27.1 ± 0.6 kcal/mol; barrier 34.5 ± 0.6 kcal/mol
  C=C(C)C(C)(Cl)NC   ΔE = -11.5 ± 0.6 kcal/mol; barrier 63.7 ± 0.6 kcal/mol
  C=C(Cl)C(C)(C)NC   ΔE = -7.4 ± 0.6 kcal/mol; barrier 69.5 ± 0.6 kcal/mol
  CC1=NC1(C)C.CCl   ΔE = 20.9 ± 0.6 kcal/mol; barrier 84.0 ± 0.6 kcal/mol

* * *

**CC1(C)[C@@]2(C)CC[C@@]12C**
  C=C1CCC(C)C1(C)C   ΔE = -26.6 ± 0.4 kcal/mol; barrier 59.5 ± 2.0 kcal/mol
  C=C(C)C(C)(C)C(=C)C   ΔE = -10.5 ± 0.4 kcal/mol; barrier 64.9 ± 2.0 kcal/mol
  CC1=CCC1(C)C(C)C   ΔE = -5.5 ± 0.4 kcal/mol; barrier 73.7 ± 2.0 kcal/mol
  C=C(C)[C@]1(C)CC[C@H]1C   ΔE = -7.8 ± 0.4 kcal/mol; barrier 91.6 ± 0.4 kcal/mol
  C[C@H]1C[C@@H]2C(C)(C)[C@]12C   ΔE = 0.3 ± 0.4 kcal/mol; barrier 115.1 ± 2.0 kcal/mol

* * *

**N[C@@]12C[C@]1(N=O)C2**
  C=C(N)CC#[N+][O-]   ΔE = -29.9 ± 0.5 kcal/mol; barrier 19.2 ± 0.5 kcal/mol
  N=C1CC(=NO)C1   ΔE = -35.0 ± 0.5 kcal/mol; barrier 24.9 ± 0.7 kcal/mol